[1,3] hydrogen shift: 15 computed examples (gas phase, no zero-point energy; closed-shell steps only; machine-learned potential)

barrier in kcal/mol
- CSCNC(C)=O → CSC/N=C(\C)O: 47.6 ± 0.5
- CC(=O)NCC(=O)O → C/C(O)=N\CC(=O)O: 48.9 ± 0.6
- COC(=O)C1NC(=O)NC1=O → COC(=O)C1NC(=O)N=C1O: 59.1 ± 0.8
- O=C1NC(=O)C([N+](=O)[O-])N1 → O=C1NC(=O)/C(=[N+](/[O-])O)N1: 57.3 ± 0.7
- CC(=O)NCN(C)C → C/C([O-])=N/C[NH+](C)C: 43.3 ± 0.6
- COC(=O)CNC(=O)CN[N+](=O)[O-] → COC(=O)CNC(=O)C/N=[N+](\[O-])O: 41.5 ± 0.9
- O=c1cc(S)[nH]c(=O)[nH]1 → O=C1CC(=S)NC(=O)N1: 49.6 ± 0.6
- CP(C)CNC(=O)CS → CP(C)C[NH2+]/C([O-])=C/S: 76.3 ± 0.6
- CC(C)(Cl)/C(N)=C/C(S)N=O → CC(C)(Cl)/C(N)=C/C([S-])[NH+]=O: 26.0 ± 0.8
- C=C(C(C)CF)N(C)C → C=C([C-](C)CF)[NH+](C)C: 69.3 ± 0.6
- NP1CO1 → [NH3+]P1[CH-]O1: 66.9 ± 0.3
- CC(=O)NCCCl → C/C(O)=N\CCCl: 46.6 ± 0.5
- O=CCNC(=O)C[SiH3] → O=C(C[SiH3])N/C=C/O: 70.2 ± 0.6
- O=C(C[SiH3])NCBr → O/C(=C\[SiH3])NCBr: 61.0 ± 0.5
- O=C(CC(F)(F)F)NCC(F)F → O/C(CC(F)(F)F)=N/CC(F)F: 49.7 ± 0.8